Computed reactions and their energies (electronic energies, gas phase; products apart; closed-shell steps only)

Reactant: CC(C)(C)C1C=CC1
Product: C=C/C=C/C(C)(C)C
Reaction energy: -12.0 ± 0.3 kcal/mol

Reactant: CC(C)(C)C1C=CC1
Product: C1=CCC1.C=C(C)C
Reaction energy: +24.5 ± 0.3 kcal/mol

Reactant: COC(CO)(CSC)OC
Product: CO.CO/C(=C/SC)CO
Reaction energy: +23.0 ± 0.7 kcal/mol

Reactant: COC(CO)(CSC)OC
Product: CO.CO/C(=C/O)CSC
Reaction energy: +21.9 ± 0.7 kcal/mol

Reactant: COC(CO)(CSC)OC
Product: CO.CO/C(=C\O)CSC
Reaction energy: +18.6 ± 0.7 kcal/mol

Reactant: COC(CO)(CSC)OC
Product: COCC(O)(CSC)OC
Reaction energy: -1.0 ± 0.7 kcal/mol

Reactant: COC(CO)(CSC)OC
Product: COC(=CO)OC.CSC
Reaction energy: +27.3 ± 0.7 kcal/mol

Reactant: COC(CO)(CSC)OC
Product: C.C=O.CSCC(=O)CO
Reaction energy: +11.1 ± 0.7 kcal/mol

Reactant: O=CC1=CC(C2CCC2)C1
Product: C=C(C=O)/C=C/C1CCC1
Reaction energy: -10.2 ± 0.4 kcal/mol